Calculated relative energies of isomers, kcal/mol (gas phase, no zero-point energy; best shapes found; ±0.6 kcal/mol)

C=C(C=S)C(C)=C=O < C=C1CC(C=S)=C1O < CC1=C(O)C(=C=S)C1 < C[C@]12C[C@@]1(C=S)C2=O
0, 6, 20, 22

CC(=O)/C=C(/C)C#N < CC(=O)/C=C(\C)C#N < C=C(O)/C=C(/C)C#N < CC(O)=C=C(C)C#N
0, 1, 9, 25

C/C(C=N)=C1/CC1N < C/C(=C/N)C1=CC1N < CC1=C2[CH-][C@H]2[NH2+][C@@H]1N
0, 7, 66

CCO[C@H]1[C@@H](O)CCN1C=O < O[C@H]1CCN2[C@H]1OCC[C@H]2O < O=CCCO[C@@H]1NCC[C@@H]1O < OCC[C@@H](O)N1[C][C@@H](O)CC1 < OC1[CH-]C[NH+]2C(O)CCOC12
0, 6, 17, 46, 77

CC/C(C)=C1/CCCC1=O < C[C@H]1CC[C@]12CCCC2=O < C[C@H]1C2=C(CCC2)O[C@H]1C < CC/C(C)=C1/CCC=C1O < CC1(C2=C(O)CCC2)CC1 < C=C(C)C1=C(OC)CCC1 < C=CCC(=C=O)C(C)CC
0, 6, 9, 12, 22, 24, 29

FC1=C2O[SiH2]CC2C1 < O=C1[C@H]2C[SiH2][C@]1(F)C2 < O=C1[SiH2]C[C@H]2C[C@@]12F < C=C(F)[SiH2]CC=C=O < C=CC[SiH2]C(F)=C=O < OC1=C2C[SiH2]C1(F)C2
0, 9, 11, 17, 26, 63